Calculated reactions, lowest barriers found (gas phase, electronic energies; reactants and products apart)

reaction, barrier, reaction energy (kcal/mol)
C=C=CCON.O=C1OC=C2ONN12>>C#C[C@@H](CON)[C@H]1OC(=O)N2NO[C@H]12,27.3 ± 1.0,-48.2 ± 1.0
CO[Si@@]1(C)C[C@@H]1N>>CO[Si](C)(C)C=N,34.3 ± 2.1,-25.0 ± 0.5
CO[Si@@]1(C)C[C@@H]1N>>C[C@H](N)[Si@]1(C)CO1,70.0 ± 0.5,-0.2 ± 0.5
CO[Si@@]1(C)C[C@@H]1N>>C=[Si](OC)C(C)N,70.2 ± 0.5,11.6 ± 0.5
B/C(C)=C(\C)OC>>B=C(C)C(C)OC,45.3 ± 0.5,29.2 ± 0.5
B/C(C)=C(\C)OC>>CO[C@@]1(C)B[C@@H]1C,52.1 ± 0.5,27.5 ± 0.5
B/C(C)=C(\C)OC>>BC(C)=C=C.CO,78.3 ± 0.5,33.6 ± 0.5
B/C(C)=C(\C)OC>>B/C(C)=C\C.C=O,87.5 ± 0.6,18.6 ± 0.5